Calculated relative energies of isomers, kcal/mol (gas phase, electronic energies; best shapes found; ±0.6 kcal/mol)

C=C=C/C=N\N=C(/C)F < C=C=C(F)/C=N\N=C\C < C=C=C=C/N=N\C(C)F
0.0, 17.0, 35.1

C=CCC(N)C(C)=O < C=C1OCCCC1N < CC(=O)[C@H]1C[C@@H](C)N1 < C=CCC(N)C(=C)O
0.0, 1.9, 5.1, 11.5